Easiest reactions found, calculated (gas phase, no zero-point energy; products apart; closed-shell steps only)

Reactant: CC[C@@]1(C)N[C@H]1OC
Product: CCC1(C)C=N1.CO
Barrier: 67 ± 1 kcal/mol
Reaction energy: +28 ± 1 kcal/mol

Reactant: COCC(C)(OC)C(C)(C)N
Product: C=C(COC)C(C)(C)N.CO
Barrier: 68 ± 1 kcal/mol
Reaction energy: +17 ± 1 kcal/mol

Reactant: COCC(C)(OC)C(C)(C)N
Product: C=C(C)C(C)(COC)OC.N
Barrier: 71 ± 1 kcal/mol
Reaction energy: +16 ± 1 kcal/mol

Reactant: COCC(C)(OC)C(C)(C)N
Product: C=O.COCC(C)C(C)(C)N
Barrier: 86 ± 2 kcal/mol
Reaction energy: +10 ± 1 kcal/mol

Reactant: COCC(C)(OC)C(C)(C)N
Product: C=O.COC(C)(C)C(C)(C)N
Barrier: 88 ± 1 kcal/mol
Reaction energy: +7 ± 1 kcal/mol

Reactant: COCC(C)(OC)C(C)(C)N
Product: CC(C)=N.COCC(C)OC
Barrier: 101 ± 1 kcal/mol
Reaction energy: +15 ± 1 kcal/mol

Reactant: COCC(C)(OC)C(C)(C)N
Product: C.COCC(C)(OC)C(C)=N
Barrier: 101 ± 1 kcal/mol
Reaction energy: +13 ± 1 kcal/mol

Reactant: CN1N=C1C#CBr
Product: C=NC(=N)C#CBr
Barrier: 33 ± 2 kcal/mol
Reaction energy: -47 ± 1 kcal/mol

Reactant: CN1N=C1C#CBr
Product: CN(C#N)C#CBr
Barrier: 40 ± 2 kcal/mol
Reaction energy: -44 ± 1 kcal/mol

Reactant: CN1N=C1C#CBr
Product: C/N=N/[C]C#CBr
Barrier: 40 ± 2 kcal/mol
Reaction energy: -6 ± 1 kcal/mol

Reactant: CN1N=C1C#CBr
Product: C=NN=C=C=CBr
Barrier: 45 ± 1 kcal/mol
Reaction energy: -26 ± 1 kcal/mol

Reactant: CN1N=C1C#CBr
Product: C=N.N#CC#CBr
Barrier: 48 ± 2 kcal/mol
Reaction energy: -39 ± 1 kcal/mol

Reactant: C=CSC(N)(O)OC
Product: CC=S.COC(N)=O
Barrier: 20 ± 1 kcal/mol
Reaction energy: -14 ± 1 kcal/mol

Reactant: C=CSC(N)(O)OC
Product: C=CS.COC(N)=O
Barrier: 26 ± 1 kcal/mol
Reaction energy: -12 ± 1 kcal/mol

Reactant: C=CSC(N)(O)OC
Product: CC=S.COC(=N)O
Barrier: 30 ± 1 kcal/mol
Reaction energy: +3 ± 1 kcal/mol

Reactant: C=CSC(N)(O)OC
Product: C=CSC(N)=O.CO
Barrier: 38 ± 1 kcal/mol
Reaction energy: -5 ± 1 kcal/mol

Reactant: C=CSC(N)(O)OC
Product: C=CSC(=O)OC.N
Barrier: 39 ± 1 kcal/mol
Reaction energy: -8 ± 1 kcal/mol

Reactant: C=CSC(N)(O)OC
Product: C=CSC(=N)O.CO
Barrier: 54 ± 1 kcal/mol
Reaction energy: +10 ± 1 kcal/mol

Reactant: CCC(C)(ON)N(C)N
Product: C/C=C(\C)ON.CNN
Barrier: 77 ± 1 kcal/mol
Reaction energy: +24 ± 1 kcal/mol

Reactant: CCC(C)(ON)N(C)N
Product: CCC1(ON)CN1C.N
Barrier: 79 ± 2 kcal/mol
Reaction energy: +7 ± 1 kcal/mol

Reactant: OCN1NC1(O)F
Product: O=C(F)NNCO
Barrier: 41 ± 1 kcal/mol
Reaction energy: -35 ± 1 kcal/mol

Reactant: OCN1NC1(O)F
Product: NN(CO)C(=O)F
Barrier: 44 ± 1 kcal/mol
Reaction energy: -35 ± 1 kcal/mol

Reactant: OCN1NC1(O)F
Product: F.O=C1NN1CO
Barrier: 47 ± 1 kcal/mol
Reaction energy: +9 ± 1 kcal/mol

Reactant: OCN1NC1(O)F
Product: F.OCN1N=C1O
Barrier: 57 ± 1 kcal/mol
Reaction energy: +27 ± 1 kcal/mol

Reactant: OCN1NC1(O)F
Product: OC/N=C(\O)NF
Barrier: 62 ± 2 kcal/mol
Reaction energy: +9 ± 1 kcal/mol